Isomers, calculated energies in kJ/mol (electronic energies, gas phase; best shapes found; machine-learned potential, ±3 kJ/mol)

isomer,energy
CN=C=CS/C(C)=C\O,0
C#CN(C)C(O)C(C)=S,64
C=C=[N+](C)C(O)C(=C)[S-],133

isomer,energy
COC(=S)/C=C(N)\C=C\N,0
COC(S)=C=C(N)/C=C/N,147
COC#C/C(N)=C\C(N)S,207